O=COc1ccccc1 with 6 partners: lowest calculated barriers found (electronic energies, gas phase; reactants and products apart; machine-learned potential, ±0.8 kcal/mol)

- hydroxyborane → OBOCOc1ccccc1 (barrier 18 kcal/mol, reaction energy -42 kcal/mol)
- phosphaethene → O=COC1=C[C@H]2C=C[C@@H]1CP2 (barrier 19 kcal/mol, reaction energy -8 kcal/mol)
- hydrogen chloride → OC(Cl)Oc1ccccc1 (barrier 23 kcal/mol, reaction energy +1 kcal/mol)
- hydrogen bromide → O=CBr.Oc1ccccc1 (barrier 26 kcal/mol, reaction energy +6 kcal/mol)
- methylamine → CNC=O.Oc1ccccc1 (barrier 26 kcal/mol, reaction energy -10 kcal/mol)
- imidazole → O=CO[C@@]12C=C[C@@H](C=C1)[C@H]1N=CN[C@H]12 (barrier 43 kcal/mol, reaction energy +16 kcal/mol)